Substituent effects on [R]CS with pyrrole (addition), computed (gas phase, no zero-point energy; relative to separate molecules; lowest routes found; machine-learned potential, ±3 kJ/mol)

R = 4-pyridyl: SCc1ccncc1.c1cc[nH]c1 → C1=CNC(SCc2ccncc2)C1

| R | barrier relative to R = H (kJ/mol) | reaction energy (kJ/mol) |
|---|---|---|
| trifluoromethyl | -16 | 6 |
| acetyl | -14 | 0 |
| mercapto | -13 | -2 |
| hydroxy | -8 | 5 |
| H | 0 | 6 |
| 4-pyridyl | 0 | 3 |
| isopropyl | 0 | 5 |
(R = H: 191 kJ/mol)